Loss of hydrogen chloride: 14 computed examples (gas phase, no zero-point energy; closed-shell steps only; machine-learned potential, ±3 kJ/mol)

(barrier; kJ/mol)
C=C(O)C(C)C(=O)Cl → C=C1OC(=O)C1C.Cl: 169
CC(Cl)NCCl → C=NC(C)Cl.Cl: 127
C=CC(OC(=O)N=C)C(=C)Cl → C=C=C(C=C)OC(=O)N=C.Cl: 329
ClC/C=C/[C@H]1C[C@@H]1Cl → C=C/C=C1\CC1Cl.Cl: 273
C=C=C(C)C(N)(Cl)Br → C=C=C(C)C(=N)Br.Cl: 94
C[C@]1(Cl)O[C@@H](S)[C@@H](N)CS1 → C=C1O[C@@H](S)[C@@H](N)CS1.Cl: 139
CC1=C(CCl)C(C)OCC1 → C=C1C(C)=CCOC1C.Cl: 225
C=C1OCOC1(O)Cl → C=C1OCOC1=O.Cl: 88
CC/C(C)=C(\Cl)C(C)C → CCC(C)=C=C(C)C.Cl: 263
C[C@H]1O[C@](O)(Cl)[C@@H]1N → C[C@H]1OC(=O)[C@@H]1N.Cl: 81
C/C(=N\O)C(O)(Cl)CBr → C/C(N=O)=C(\O)CBr.Cl: 193
C/C(N)=C/C(C)=C(/O)Cl → CC(=C=O)/C=C(/C)N.Cl: 179
CCC(C)(Cl)/N=C(/O)CF → CC/C(C)=N\C(O)=C\F.Cl: 164
Cl/C=C/C1CC1 → C#CC1CC1.Cl: 313